Calculated relative energies of isomers, kcal/mol (gas phase, electronic energies; best shapes found; ±0.7 kcal/mol)

isomer,energy
NOC(=S)C1=CC(=S)CC1,0.0
C=C(/C=C1\CS1)C(=S)ON,32.7
C=C1C=C(C[S-])[S+]=C1ON,42.7